Isomers, calculated energies in kcal/mol (gas phase, no zero-point energy; best shapes found; from a machine-learned potential, ±0.6 kcal/mol)

FC1(Cl)C=CC(=S)C1 < FC1=CC(Cl)C(=S)C1 < FC1C=C(Cl)CC1=S < FC1=CC=C(SCl)C1 < FC1(Cl)C=CC(S)=C1 < FSC1=CC=C(Cl)C1 < F[C@H]1[C@H]2C(=S)C[C@@]12Cl < FC1(Cl)C=C=C(S)C1
0.0, 7.9, 8.9, 9.7, 10.7, 17.2, 37.0, 62.6

CC1COC(C)(C)C1=O < CC1=C(O)C(C)(C)OC1 < C=C(C)/C(O)=C(/C)CO < CC(=C=O)COC(C)C
0.0, 10.7, 25.3, 25.7

CCC(=S)CCS < CCC1(S)CCS1 < C/C=C(\S)CCS < CC/C(S)=C\CS
0.0, 0.4, 2.0, 3.7

CC1=CC(Cl)=C(C)SC1 < C=C1SCC(C)C=C1Cl < C=C(C)/C=C(/Cl)C(=C)S
0.0, 4.7, 27.2

C/C=C(/CO)C(N)=O < C/C=C(/CO)C(=N)O < NC1=C(CO)CCO1 < CCC1(C(=N)O)CO1 < C=C/C(CO)=C(/N)O
0.0, 13.6, 17.2, 21.8, 23.4

C/C=C1/CCNC1 < C=C(CC)CC=N < C=NCC(=C)CC < CCC12CCN1C2 < C/C=C1/[CH-]C[NH2+]C1
0.0, 4.2, 12.5, 27.2, 59.0